Calculated barriers (gas phase, electronic energies; closed-shell steps only; ±0.6 kcal/mol)

Reactions of C=CC(N)(F)C(=S)Br
1. N[C@@]1(C(=S)Br)C[C@@H]1F; activation energy 55.2 kcal/mol
2. C=C[C@@]1(F)N[C@@]1(S)Br; activation energy 55.2 kcal/mol
3. C#C.N/C(F)=C(\S)Br; activation energy 62.3 kcal/mol  (loss of acetylene)
4. N[C@@]1(F)C(=S)C[C@H]1Br; activation energy 66.3 kcal/mol